Easiest reactions found, calculated (gas phase, electronic energies; reactants and products apart; closed-shell steps only; machine-learned potential)

product, reaction energy, barrier (kcal/mol)

**C=CC1=NON1C.NOC1=CN1**
CN1ON2C1=CC[C@]1(ON)N[C@H]21	-68.1 ± 0.8	5.7 ± 0.8  ([4+2] cycloaddition)
C[C@H](C1=NON1C)[C@]1(ON)C=N1	-64.0 ± 0.8	13.6 ± 0.8  (addition)
C=C[C@]1([C@]2(ON)C=N2)NON1C	-40.0 ± 0.8	25.1 ± 0.9  (addition)

**C=C(N)CBCC**
CCB1CC1(C)N	18.7 ± 0.5	35.1 ± 0.5
CCBCC(C)=N	-3.9 ± 0.5	64.2 ± 0.5  ([1,3] hydrogen shift)
C=C=N.CBCC	28.8 ± 0.5	91.8 ± 0.7

**CS/C(O)=C(\C)CC(N)ON**
CC(=C=O)CC(N)ON.CS	24.0 ± 0.8	51.1 ± 0.8  (loss of methanethiol)
CS/C(O)=C(C)/C=C\N.NO	18.1 ± 0.8	69.8 ± 2.2
CS[C@H](O)[C@@]1(C)C[C@H](ON)N1	13.7 ± 0.8	85.5 ± 0.8
CSC(O)=C(C)C.N=CON	18.4 ± 0.8	101.2 ± 0.8